Computed barriers and reaction energies (gas phase, electronic energies; products apart; machine-learned potential, ±3 kJ/mol)

reactant: C/C(=C\C(C)(C)C)S([CH3:1])=[O:2]
product: C/C(=C\C(C)(C)C)[S+]([CH2-:1])[OH:2]
bonds: broken C1–H3; formed O2–H3
reaction energy: 130 kJ/mol
barrier: 210 kJ/mol

reactant: CC(C)(C)/[CH:1]=[C:2](\C)[S:3](C)=O
product: CC(C)(C)[C:1]#[C:2]C.C[SH:3]=O
bonds: broken C1–H4, C2–S3; formed S3–H4
reaction energy: 164 kJ/mol
barrier: 284 kJ/mol

reactant: CC(C)(C)/C=[C:1](\[CH3:2])[S:3](C)=[O:4]
product: CC(C)(C)/C=[CH:1]/[CH2:2][O:4][S:3]C
bonds: broken C1–S3, C2–H5; formed C1–H5, C2–O4
reaction energy: 19 kJ/mol
barrier: 377 kJ/mol

reactant: CS(/[C:1](=C/C(C)(C)C)[CH3:2])=[O:3]
product: C[S+](/[C-:1]=C/C(C)(C)C)[O:3][CH3:2]
bonds: broken C1–C2; formed C2–O3
reaction energy: 207 kJ/mol
barrier: 380 kJ/mol

* * *

reactant: N#CC(=O)[C@@H:1]1[C@H:2]2[CH2:3][C@@H:4]12
product: N#CC(=O)/[CH:1]=[CH:2]/[CH:4]=[CH2:3]
bonds: broken C1–C4, C2–C3
reaction energy: -128 kJ/mol
barrier: 152 kJ/mol

reactant: N#CC(=[O:1])[C@@H:2]1[C@H:3]2C[C@@H:4]12
product: N#C/C([OH:1])=[CH:2]/[C:4]1=[CH:3]C1
bonds: broken C2–C3, C4–H5; formed O1–H5
reaction energy: 30 kJ/mol
barrier: 263 kJ/mol